Lowest calculated barriers found (gas phase, electronic energies; reactants and products apart; ±0.02 eV)

Start: CC1CC(=S)N1O

| product | barrier (eV) | reaction energy (eV) |
|---|---|---|
| C=CC/C(S)=N/O | 1.57 | -0.04 |
| C=CCC(=S)NO | 2.35 | -0.12 |
| CC1CC(=S)[NH+]1[O-] | 2.59 | 1.49 |
| CC1C=C(S)N1O | 3.18 | 0.93 |


Start: C=CC(O)CO.CP1C=NC1Cl

| product | barrier (eV) | reaction energy (eV) |
|---|---|---|
| CP1C(Cl)=N[C@@H]1CC[C@@H](O)CO | 1.34 | -1.51 |
| C=C[C@@H](O)COP(C)[C@@H](Cl)N=C | 2.32 | -1.52 |


Start: N=C(S)N(S)CO

| product | barrier (eV) | reaction energy (eV) |
|---|---|---|
| N=C([S-])[NH+](S)CO | 1.60 | 0.69 |
| C=O.N/C(S)=N\S | 1.69 | 0.78 |
| C=O.N=C(S)NS | 2.52 | 0.93 |
| N#CN(S)CO.S | 2.78 | 0.88 |